O=C=NCC1CO1 with 6 partners: lowest calculated barriers found (gas phase, electronic energies; relative to separate molecules; closed-shell steps only; from a machine-learned potential, ±0.7 kcal/mol)

hydrogen chloride: O=C(Cl)NCC1CO1, barrier 21.7 kcal/mol, ΔE -15.7 kcal/mol
dimethylamine: CN(C)/C(O)=N\CC1CO1, barrier 32.0 kcal/mol, ΔE -5.1 kcal/mol
vinyl alcohol: O=C(CCO)/N=C/C1CO1, barrier 37.7 kcal/mol, ΔE -12.1 kcal/mol
phosphaethene: O=C(CP)/N=C\C1CO1, barrier 28.6 kcal/mol, ΔE -14.6 kcal/mol
hydrogen cyanide: N=CC(=O)/N=C\C1CO1, barrier 44.4 kcal/mol, ΔE 5.9 kcal/mol
methyl hydroperoxide: COOCC(O)CN=C=O, barrier 47.9 kcal/mol, ΔE -32.3 kcal/mol